Calculated reaction path (gas phase, no zero-point energy; ±0.5 kcal/mol)

CO/C(=N/O)SC → CSC(=O)N(C)O ([1,3] shift of a group)

Reactant (Å):
C -1.02 1.35 1.09
O -0.39 0.13 0.69
C 0.16 0.16 -0.54
N 0.10 1.22 -1.25
O 0.75 0.99 -2.49
S 0.94 -1.32 -1.06
C 0.63 -2.37 0.38
H -1.40 1.15 2.09
H -1.84 1.59 0.41
H -0.31 2.17 1.09
H 0.64 1.83 -2.93
H -0.43 -2.51 0.55
H 1.10 -1.95 1.27
H 1.10 -3.32 0.14

Transition state (Å), 55.8 kcal/mol above it:
C -0.84 1.97 0.81
O -0.48 -0.06 0.83
C 0.15 -0.05 -0.26
N 0.22 1.12 -0.84
O 1.08 1.21 -1.96
S 0.86 -1.48 -0.99
C 0.41 -2.68 0.28
H -0.75 1.76 1.86
H -1.83 1.86 0.40
H -0.29 2.84 0.47
H 0.49 1.43 -2.69
H -0.66 -2.78 0.35
H 0.82 -2.39 1.24
H 0.86 -3.62 -0.04

Product (Å), at -18.0 kcal/mol:
C -0.52 2.21 0.20
O -0.48 -0.36 1.29
C -0.13 -0.19 0.15
N -0.42 0.97 -0.55
O 0.35 1.13 -1.71
S 0.72 -1.41 -0.83
C 0.62 -2.74 0.38
H -1.04 1.99 1.13
H -1.08 2.93 -0.38
H 0.48 2.61 0.41
H -0.28 1.00 -2.43
H -0.41 -3.06 0.51
H 1.03 -2.42 1.33
H 1.21 -3.56 -0.03

Changing bonds at start, saddle and product (Å; atoms numbered as listed): C1–O2 1.43, 2.07, 2.79; C1–N4 2.60, 2.14, 1.45